Calculated start, saddle point and product (gas phase, no zero-point energy; from a machine-learned potential, ±0.5 kcal/mol)

O=C([SiH3])OC(=O)Cl → O=C([SiH3])Cl.O=C=O (loss of carbon dioxide)

10
reactant, positions in Å
O -1.45 -0.05 -1.71
C -0.64 0.09 -0.86
Si -1.06 0.18 1.01
O 0.70 0.38 -1.31
C 1.78 -0.18 -0.76
O 2.88 0.23 -0.87
Cl 1.42 -1.68 0.10
H -1.56 -1.15 1.40
H 0.13 0.58 1.77
H -2.12 1.20 1.09

10
transition state, 10.4 kcal/mol above the reactant
O -1.27 -0.43 -1.84
C -0.84 -0.13 -0.83
Si -1.06 0.10 1.06
O 0.81 0.82 -1.08
C 1.82 0.15 -0.83
O 2.99 0.18 -0.90
Cl 1.14 -1.61 0.03
H -1.54 -1.19 1.55
H 0.16 0.63 1.65
H -2.14 1.10 1.06

10
product, -24.0 kcal/mol relative to the reactant
O -1.34 -0.79 -1.60
C -0.80 -0.85 -0.55
Si -1.24 -0.06 1.13
O 1.20 1.44 -0.98
C 2.25 0.95 -1.09
O 3.30 0.48 -1.20
Cl 0.72 -1.88 -0.36
H -1.64 -1.16 2.00
H -0.03 0.60 1.62
H -2.34 0.89 0.90

Changing bonds at start, saddle and product (Å; atoms numbered as listed): C2–O4 1.44, 1.92, 3.07; C5–Cl7 1.77, 2.08, 3.30; C2–Cl7 2.88, 2.62, 1.84